Lowest calculated barriers found (gas phase, no zero-point energy; reactants and products apart; machine-learned potential)

**C/C=N/C1NO1.NC1(F)CSS1**

| product | barrier (kcal/mol) | reaction energy (kcal/mol) |
|---|---|---|
| C/C=N/C=N.NC1(F)CSS1=O | 37.7 ± 2.2 | -39.6 ± 0.8 |